Calculated barriers for different R in [R]c1ccco1 with chloride (gas phase, no zero-point energy; relative to the pair in contact; products in contact; closed-shell steps only; lowest routes found; ±0.03 eV)

R = dihydroxyboryl: OB(O)c1ccco1.[Cl-] → Cl.O=CC=C=C=[B-](O)O

barrier, reaction energy (eV)
dimethylamino: 2.55, +2.53
difluoromethyl: 2.77, +2.02
isopropyl: 2.79, +2.26
dihydroxyboryl: 2.85, +2.22
H: 2.86, +2.11